Isomers, calculated energies in eV (gas phase, electronic energies; best shapes found; ±0.03 eV)

isomer,energy
C[C@](N)(F)[C@@H](Br)C1=NCS1,0.00
C=NC(=S)[C@H](Br)[C@@](C)(N)F,0.14
C/N=C1/S[C@]1(Br)[C@@](C)(N)F,0.50
C=N/C(S)=C(\Br)C(C)(N)F,0.53

---

isomer,energy
O=[N+]([O-])Nc1ccc(F)cc1,0.00
[O-]/[N+](O)=N\c1ccc(F)cc1,0.27
N=C1C=CC(F)=CC1ON=O,0.62
N=[N+]([O-])Oc1ccc(F)cc1,0.67
[O-]O/N=[NH+]\c1ccc(F)cc1,2.70

---

isomer,energy
C/N=C1/Cc2ccncc2O1,0.00
C=NC(=O)Cc1ccncc1,0.15
C=NC(=O)/C=C1\C=CN=CC1,1.33
O=C1CC2=C[C@H]3CN1[C@@H]2C=N3,1.68
O=C1CC2=C=CN=CC2CN1,2.20
C1=N[C@H]2CN=C3CC(=C1)[C@@H]2O3,2.55
O=C1CC2=C[C@H]3N=C[C@@H]2CN13,3.19

---

isomer,energy
O=C1CCC(=S)CC1,0.00
O=C1CC=C(S)CC1,0.06
OC1=CC=C(S)CC1,0.38
OC1=CCC(S)=CC1,0.40
O[C@]12CCC(=S)[C@H]1C2,0.85
C=C/C(S)=C\CC=O,1.20